Computed activation energies (gas phase, no zero-point energy; ±3 kJ/mol)

From O=C(O)c1cc(CF)n[nH]1

| product | barrier (kJ/mol) |
|---|---|
| O=C(O)c1cc(CF)[nH]n1 | 230 |
| O=C(O)C1C=C(CF)N=N1 | 250 |
| FCc1cc[nH]n1.O=C=O | 305 |
| O=C(O)C1=C/C(=C\F)NN1 | 358 |


From O=[N+]([O-])c1cc(C2CCC2)n[nH]1

| product | barrier (kJ/mol) |
|---|---|
| [O-]/[N+](O)=C1\C=C(C2CCC2)N=N1 | 139 |
| O=NOc1cc(C2CCC2)n[nH]1 | 285 |


From CC(=O)c1cc[nH]n1

| product | barrier (kJ/mol) |
|---|---|
| CC(=O)c1ccn[nH]1 | 218 |
| CC(=O)C1=CCN=N1 | 235 |
| C=C=O.c1cn[nH]c1 | 381 |
| CC(=O)C1=N[NH2+][C-]=C1 | 385 |


From N#CCc1cc(Cl)[nH]n1

| product | barrier (kJ/mol) |
|---|---|
| N#CCc1cc(Cl)n[nH]1 | 212 |
| N#CCC1=CC(Cl)N=N1 | 240 |
| N=C1CC2=NNC(Cl)=C12 | 435 |